Isomers by computed energy, kcal/mol (electronic energies, gas phase; best shapes found; ±0.6 kcal/mol)

| isomer | energy |
|---|---|
| C[C@H]1C(=O)CC[C@@H]1Cl | 0.0 |
| C[C@@H]1CCC(=O)[C@H]1Cl | 3.1 |
| CC1CCC(O)=C1Cl | 10.0 |
| C[C@@H]1CC=C(O)[C@H]1Cl | 11.0 |
| O[C@@]12CC[C@@H](C1)[C@@H]2Cl | 21.9 |
| C=C(C)C(Cl)C(=C)O | 29.4 |
| CCC(C)C(Cl)=C=O | 29.9 |
| C/C=C/C/C(O)=C\Cl | 32.3 |
| C=CCC/C(O)=C\Cl | 34.0 |

| isomer | energy |
|---|---|
| O=CCC(Cl)=C=CF | 0.0 |
| FC1=C=C(Cl)CCO1 | 10.1 |
| FC(Cl)=C=C1CCO1 | 15.7 |
| FC#CC1(Cl)CCO1 | 30.9 |
| F[C]/C(Cl)=C1/CCO1 | 43.9 |

| isomer | energy |
|---|---|
| CSNC1OCOO1 | 0.0 |
| CS/N=C/OCOO | 4.3 |
| CS/N=C/OOCO | 5.0 |

| isomer | energy |
|---|---|
| CCC(=N)C(C)N(C)C | 0.0 |
| CC/C(N)=C(/C)N(C)C | 4.1 |
| CC(N(C)C)C1(N)CC1 | 15.1 |

| isomer | energy |
|---|---|
| CC/C(C)=N\C(=O)C=O | 0.0 |
| C/C=C(C)\N=C(/O)C=O | 5.1 |
| C/C=C(C)/N=C(\O)C=O | 6.6 |

| isomer | energy |
|---|---|
| O=NOCC(=O)S | 0.0 |
| O=C(S)C[N+](=O)[O-] | 1.9 |
| O=C(S)/C=[N+](/[O-])O | 5.9 |
| O=C(S)/C=[N+](\[O-])O | 11.9 |
| C=[N+]([O-])OC(=O)S | 13.8 |